Computed reactions, easiest found (gas phase, electronic energies; reactants and products apart; closed-shell steps only; machine-learned potential)

CC(=O)O.CO
  COC(C)(O)O   barrier 37.2 ± 0.3 kcal/mol, ΔE 0.1 ± 0.2 kcal/mol  (addition)
  COC(C)=O.O   barrier 41.1 ± 0.2 kcal/mol, ΔE -4.1 ± 0.2 kcal/mol
  C.COC(=O)O   barrier 82.2 ± 0.2 kcal/mol, ΔE -7.9 ± 0.2 kcal/mol

* * *

CN(C)CC(=O)O.CO
  COC(O)(O)CN(C)C   barrier 40.7 ± 0.6 kcal/mol, ΔE -3.0 ± 0.6 kcal/mol  (addition)
  COC(=O)CN(C)C.O   barrier 42.5 ± 0.6 kcal/mol, ΔE -2.3 ± 0.6 kcal/mol
  CNC.COCC(=O)O   barrier 74.4 ± 0.6 kcal/mol, ΔE 7.0 ± 0.6 kcal/mol
  CN(C)CC(O)(O)CO   barrier 85.1 ± 0.6 kcal/mol, ΔE -6.5 ± 0.6 kcal/mol  (addition)

* * *

CO.O=C(O)COC(F)(F)F
  COC(O)(O)COC(F)(F)F   barrier 36.1 ± 0.8 kcal/mol, ΔE -4.6 ± 0.8 kcal/mol  (addition)
  COC(=O)COC(F)(F)F.O   barrier 44.9 ± 0.8 kcal/mol, ΔE -4.8 ± 0.8 kcal/mol
  COC(=O)O.COC(F)(F)F   barrier 76.4 ± 0.8 kcal/mol, ΔE -10.3 ± 0.8 kcal/mol
  O.O=C(CO)COC(F)(F)F   barrier 78.5 ± 0.8 kcal/mol, ΔE 3.6 ± 0.8 kcal/mol

* * *

CO.O=C(O)C[SiH3]
  CC(=O)O.CO[SiH3]   barrier 36.2 ± 0.5 kcal/mol, ΔE -22.1 ± 0.5 kcal/mol
  COC(O)(O)C[SiH3]   barrier 40.8 ± 0.5 kcal/mol, ΔE 1.1 ± 0.5 kcal/mol  (addition)

* * *

CCCC(=O)O.CO
  CCCC(O)(O)OC   barrier 40.8 ± 0.4 kcal/mol, ΔE 0.6 ± 0.3 kcal/mol  (addition)
  CCCC(O)(O)CO   barrier 86.2 ± 0.3 kcal/mol, ΔE -3.9 ± 0.3 kcal/mol  (addition)

* * *

CO.O=C(O)CF
  COC(O)(O)CF   barrier 36.3 ± 0.5 kcal/mol, ΔE -4.2 ± 0.5 kcal/mol  (addition)
  COC(=O)CF.O   barrier 40.3 ± 0.5 kcal/mol, ΔE -4.6 ± 0.5 kcal/mol
  COCC(=O)O.F   barrier 65.5 ± 0.6 kcal/mol, ΔE -6.2 ± 0.5 kcal/mol

* * *

CN=[N+]=[N-].O=C(O)CBr
  CN1N=NC(O)(CBr)O1   barrier 40.2 ± 0.7 kcal/mol, ΔE 24.2 ± 0.6 kcal/mol  ([3+2] cycloaddition)
  COC(=O)CBr.[N-]=[N+]=N   barrier 69.8 ± 0.7 kcal/mol, ΔE 3.0 ± 0.6 kcal/mol

* * *

CN=[N+]=[N-].O=C(O)CS
  CN1N=NOC1(O)CS   barrier 28.6 ± 0.6 kcal/mol, ΔE 11.2 ± 0.6 kcal/mol  ([3+2] cycloaddition)
  CN(N=N)SCC(=O)O   barrier 36.3 ± 0.6 kcal/mol, ΔE -2.8 ± 0.6 kcal/mol  (addition)

* * *

CC(=O)O.CN=[N+]=[N-]
  CN1N=NOC1(C)O   barrier 30.4 ± 0.6 kcal/mol, ΔE 14.6 ± 0.6 kcal/mol  ([3+2] cycloaddition)
  CN1N=NC(C)(O)O1   barrier 44.2 ± 0.6 kcal/mol, ΔE 26.4 ± 0.6 kcal/mol  ([3+2] cycloaddition)

* * *

COO.O=C(O)CO
  COOC(=O)CO.O   barrier 45.0 ± 0.3 kcal/mol, ΔE -0.1 ± 0.3 kcal/mol

* * *

CC(=O)O.COO
  COOC(C)(O)O   barrier 35.0 ± 0.3 kcal/mol, ΔE -2.3 ± 0.3 kcal/mol  (addition)
  COOC(C)=O.O   barrier 42.1 ± 0.3 kcal/mol, ΔE -0.6 ± 0.3 kcal/mol
  C=O.CC(=O)O.O   barrier 54.4 ± 0.3 kcal/mol, ΔE -50.9 ± 0.3 kcal/mol  (loss of water)
  COC(C)=O.OO   barrier 67.0 ± 0.3 kcal/mol, ΔE 3.0 ± 0.3 kcal/mol
  COC(C)(O)OO   barrier 73.4 ± 0.3 kcal/mol, ΔE 1.0 ± 0.3 kcal/mol
  CC(O)(O)COO   barrier 81.2 ± 0.3 kcal/mol, ΔE 0.6 ± 0.3 kcal/mol  (addition)

* * *

C=COC.CC(=O)NCC(=O)O
  COC(C)OC(=O)CNC(C)=O   barrier 26.3 ± 0.8 kcal/mol, ΔE -19.8 ± 0.8 kcal/mol  (addition)
  C=C(NCC(=O)O)OCCOC   barrier 61.0 ± 0.8 kcal/mol, ΔE 15.8 ± 0.8 kcal/mol  (addition)